Calculated reactions, lowest barriers found (gas phase, no zero-point energy; relative to separate molecules; from a machine-learned potential)

**C=CC=C.O=C1C=CC(=O)C(O)=C1**
1. O=C1C(O)=CC(=O)[C@@H]2CC=CC[C@H]12; Ea = 16.0 ± 0.5 kcal/mol   energy change -40.5 ± 0.5 kcal/mol
2. O=C1C=CC(=O)[C@@]2(O)CC=CC[C@@H]12; Ea = 20.5 ± 0.5 kcal/mol   energy change -30.1 ± 0.5 kcal/mol
3. C=C[C@@H](C)[C@@H]1C(=O)C=CC(=O)C1=O; Ea = 32.0 ± 0.5 kcal/mol   energy change -13.0 ± 0.5 kcal/mol
4. C=C=CCC1(O)C=CC(=O)C(O)=C1; Ea = 46.0 ± 0.6 kcal/mol   energy change 4.7 ± 0.5 kcal/mol
5. C=C[C@@H]1C[C@]2(O)C=C(C=CC2=O)O1; Ea = 57.9 ± 0.5 kcal/mol   energy change 42.8 ± 0.6 kcal/mol
6. C=C[C@@H]1COC2=C[C@@H]1C(=O)C=C2O; Ea = 61.0 ± 0.5 kcal/mol   energy change 38.9 ± 0.5 kcal/mol

---

**C=CC=C.O=C1C=CC(=O)C(C2CC2)=C1**
1. C=C=CC[C@@H]1C(=O)C=CC(=O)[C@H]1C1CC1; Ea = 38.3 ± 0.6 kcal/mol   energy change -2.7 ± 0.6 kcal/mol

---

**C=CC=C.O=C1C=CC(=O)C(CO)=C1**
1. C=C[C@@H](C)[C@H]1C(=O)C=CC(=O)/C1=C/O; Ea = 31.0 ± 0.6 kcal/mol   energy change -22.5 ± 0.6 kcal/mol
2. C=C[C@@H]1C[C@@H]2C(=O)C=C(CO)C(=O)[C@H]12; Ea = 36.8 ± 2.1 kcal/mol   energy change -14.5 ± 0.6 kcal/mol
3. C=C[C@@H]1COC2=C(CO)[C@H]1C(=O)C=C2; Ea = 60.2 ± 0.6 kcal/mol   energy change 37.8 ± 0.7 kcal/mol

---

**C=CC=C.CP(C)C1=CC(=O)C=CC1=O**
1. CP(C)C1=CC(=O)C=CC12CC=CCO2; Ea = 27.7 ± 1.1 kcal/mol   energy change -18.6 ± 1.1 kcal/mol
2. C=C=CCC1CC(=O)C(P(C)C)=CC1=O; Ea = 37.6 ± 1.1 kcal/mol   energy change -8.6 ± 1.1 kcal/mol

---

**C=CC=C.N#CC1=CC(=O)C=CC1=O**
1. N#C[C@@]12CC=CC[C@@H]1C(=O)C=CC2=O; Ea = 13.8 ± 1.0 kcal/mol   energy change -40.0 ± 1.0 kcal/mol
2. C=C[C@@H]1CN=C=C2C(=O)C=CC(=O)[C@@H]21; Ea = 34.8 ± 1.0 kcal/mol   energy change 15.0 ± 1.0 kcal/mol
3. C=C=CCC1(O)C=CC(=O)C=C1C#N; Ea = 39.6 ± 1.0 kcal/mol   energy change 0.3 ± 1.0 kcal/mol
4. C=C[C@@H]1C[C@@H]2C=C(C=C(C#N)C2=O)O1; Ea = 52.1 ± 1.0 kcal/mol   energy change 40.3 ± 1.0 kcal/mol
5. C=C[C@@H]1C[C@H]2C=C(O1)C(C#N)=CC2=O; Ea = 52.9 ± 1.0 kcal/mol   energy change 31.4 ± 1.0 kcal/mol
6. C=C[C@@H]1C[C@]2(C#N)C=C(C=CC2=O)O1; Ea = 53.7 ± 1.0 kcal/mol   energy change 37.1 ± 1.0 kcal/mol

---

**C=C/C=C\OC.O=C1C=CC(=O)C(CF)=C1**
1. CO[C@@H]1C=CC[C@]2(C=CC(=O)C(CF)=C2)O1; Ea = 20.1 ± 1.2 kcal/mol   energy change -24.1 ± 1.1 kcal/mol

---

**C=C/C=C/OC.COC1=CC(=O)C=CC1=O**
1. COC1=CC(=O)[C@H]2[C@@H](OC)C=CC[C@H]2C1=O; Ea = 16.1 ± 0.6 kcal/mol   energy change -32.7 ± 0.6 kcal/mol

---

**C=C/C=C/OC.O=C1C=CC(=O)C(Br)=C1**
1. CO[C@@H]1C=CC[C@H]2C(=O)C=C(Br)C(=O)[C@@H]12; Ea = 14.9 ± 1.1 kcal/mol   energy change -35.7 ± 1.1 kcal/mol
2. C=C=C[C@@H](OC)[C@@]1(O)C=CC(=O)C=C1Br; Ea = 38.7 ± 1.1 kcal/mol   energy change 3.6 ± 1.1 kcal/mol
3. C/C=C\C(OC)C1=CC(=O)C(Br)=CC1=O; Ea = 39.5 ± 2.3 kcal/mol   energy change -19.9 ± 1.1 kcal/mol
4. COC=C=CCC1(O)C=CC(=O)C=C1Br; Ea = 41.1 ± 1.1 kcal/mol   energy change 5.9 ± 1.1 kcal/mol

---

**C=CC(=C)OC.O=C1C=CC(=O)C([SiH3])=C1**
1. CO/C(C)=C/C[SiH2]C1=CC(=O)C=CC1=O; Ea = 31.4 ± 1.1 kcal/mol   energy change -31.0 ± 1.1 kcal/mol

---

**C=CC(=C)OC.O=C1C=CC(=O)C(O)=C1**
1. COC1=CCC2(C=CC(=O)C=C2O)OC1; Ea = 29.8 ± 0.6 kcal/mol   energy change -15.8 ± 0.6 kcal/mol

---

**C=CC(=C)OC.NC1=CC(=O)C=CC1=O**
1. C=C=C(CC1CC(=O)C=C(N)C1=O)OC; Ea = 39.3 ± 1.1 kcal/mol   energy change -4.7 ± 1.1 kcal/mol
2. C=C[C@@]1(OC)COC2=C(N)[C@H]1C(=O)C=C2; Ea = 64.5 ± 1.1 kcal/mol   energy change 48.0 ± 1.1 kcal/mol

---

**C=CN(C)C.N#CC1=CC(=O)C=CC1=O**
1. C[N+](C)=CCC1C(=O)C=CC([O-])=C1C#N; Ea = 7.0 ± 1.1 kcal/mol   energy change -5.9 ± 1.2 kcal/mol